Computed reactions and barriers (electronic energies, gas phase; products apart; closed-shell steps only; machine-learned potential)

NCC(=[NH:1])[O:2][NH2:3]>>NCC([NH:1][NH2:3])=[O:2]
broken O2–N3; formed N1–N3
barrier 51 ± 1 kcal/mol, ΔE = -30 ± 1 kcal/mol

NO[C:2](C[NH2:3])=[NH:1]>>NO[C:2]1([NH2:1])C[NH:3]1
broken N3–H4; formed N1–H4, C2–N3
barrier 77 ± 1 kcal/mol, ΔE = 23 ± 1 kcal/mol

NO[C:2](=[NH:1])[CH2:3]N>>NO[C:2]#[N:1].N[CH3:3]
broken N1–H4, C2–C3; formed C3–H4
barrier 107 ± 1 kcal/mol, ΔE = 33 ± 1 kcal/mol

CC(O)(O)[SiH2]OC/[N:1]=C/[OH:2]>>CC(O)(O)[SiH2]OC[NH:1]C=[O:2]
broken O2–H3; formed N1–H3
barrier 40 ± 1 kcal/mol, ΔE = -9 ± 1 kcal/mol

C[C:1]([SiH2]OC/N=C/O)([OH:2])[OH:3]>>C[C:1]([SiH2]OC/N=C/O)=[O:2].[OH2:3]
broken C1–O3, O2–H4; formed O3–H4
barrier 44 ± 1 kcal/mol, ΔE = 12 ± 1 kcal/mol

C[C:1](O)([OH:2])[SiH2:3]OC/N=C/O>>C/[C:1](O)=[SiH:3]/OC/N=C/O.[OH2:2]
broken C1–O2, Si3–H4; formed O2–H4
barrier 67 ± 1 kcal/mol, ΔE = 43 ± 1 kcal/mol

C[C:1](O)([OH:2])[SiH2:3]OC/N=C/O>>C/[C:1](O)=[SiH:3]\OC/N=C/O.[OH2:2]
broken C1–O2, Si3–H4; formed O2–H4
barrier 73 ± 1 kcal/mol, ΔE = 43 ± 1 kcal/mol

CC(O)(O)[SiH2:1][O:2][CH2:3]/N=C/O>>CC(O)(O)[SiH3:1].O/C=N/[CH:3]=[O:2]
broken Si1–O2, C3–H4; formed Si1–H4
barrier 74 ± 1 kcal/mol, ΔE = 41 ± 1 kcal/mol

O/C=N/CO[SiH2][C:2](O)([CH3:1])[OH:3]>>O/C=N/CO[SiH2][C:2](O)=[O:3].[CH4:1]
broken C1–C2, O3–H4; formed C1–H4
barrier 86 ± 1 kcal/mol, ΔE = -1 ± 1 kcal/mol

C[C@@H](N)C(=[CH2:1])[C@H:2](F)[Cl:3]>>CC(N)/C([CH2:1][Cl:3])=[CH:2]/F
broken C2–Cl3; formed C1–Cl3
barrier 51 ± 1 kcal/mol, ΔE = 0 ± 1 kcal/mol

C[C@@H](N)[C:2](=[CH2:1])[C@H:3](F)[Cl:4]>>C[C@@H](N)[C@@:2]1([Cl:4])[CH2:1][C@@H:3]1F
broken C3–Cl4; formed C1–C3, C2–Cl4
barrier 61 ± 2 kcal/mol, ΔE = 10 ± 1 kcal/mol

C=C([C@H](F)Cl)[C@@H:1]([CH3:2])[NH2:3]>>C=C(C(F)Cl)[CH:1]=[CH2:2].[NH3:3]
broken C1–N3, C2–H4; formed N3–H4
barrier 73 ± 1 kcal/mol, ΔE = 14 ± 1 kcal/mol

C=[C:1]([C@H](F)Cl)[C@@H:2](C)[NH2:3]>>C=[CH:1]C(F)Cl.C[CH:2]=[NH:3]
broken C1–C2, N3–H4; formed C1–H4
barrier 81 ± 1 kcal/mol, ΔE = 20 ± 1 kcal/mol

C[C@H]([C:2]([C@H](F)Cl)=[CH2:1])[NH2:3]>>C[C@@H]1[C@@:2]([C@H](F)Cl)([CH3:1])[NH:3]1
broken N3–H4; formed C1–H4, C2–N3
barrier 81 ± 1 kcal/mol, ΔE = 5 ± 1 kcal/mol

O=CNC1=C(O)[CH2:1][NH:2]1>>O=CNC(C(O)=[CH2:1])=[NH:2]
broken C1–N2
barrier 32 ± 1 kcal/mol, ΔE = -21 ± 1 kcal/mol

O=CN[C:1]1=C([OH:2])CN1>>O=CN[CH:1]1NCC1=[O:2]
broken O2–H3; formed C1–H3
barrier 34 ± 1 kcal/mol, ΔE = -11 ± 1 kcal/mol

OC1=C([NH:2]C=[O:1])NC1>>OC1=C(/[N:2]=C/[OH:1])NC1
broken N2–H3; formed O1–H3
barrier 52 ± 1 kcal/mol, ΔE = 12 ± 1 kcal/mol

C1N[C:3](N[CH:2]=[O:1])=C1[OH:4]>>C1N[C@:3]2(N[C@H:2]2[OH:1])C1=[O:4]
broken O4–H5; formed O1–H5, C2–C3
barrier 56 ± 1 kcal/mol, ΔE = 19 ± 1 kcal/mol

O=C[NH:1]C1=C(O)C[NH:2]1>>[O-]/C=[N:1]\C1=C(O)C[NH2+:2]1
broken N1–H3; formed N2–H3
barrier 59 ± 1 kcal/mol, ΔE = 18 ± 1 kcal/mol

O=CNC1=[C:1]([OH:2])CN1>>O=CNC1=[NH+]C[CH:1]1[O-:2]
broken O2–H3; formed C1–H3
barrier 62 ± 1 kcal/mol, ΔE = 24 ± 1 kcal/mol